Calculated reaction path (electronic energies, gas phase; ±0.6 kcal/mol)

C=C=CC[NH2+]C(C)=O → [CH2+]/C=C/CNC(C)=O ([1,4] hydrogen shift)

Start (Å)
C -0.79 1.12 1.10
C -0.52 1.84 0.04
C -0.25 2.50 -1.06
C -1.06 -0.36 1.01
N -0.76 -0.86 -0.37
H -0.86 1.56 2.08
H 0.78 2.64 -1.38
H -1.03 2.95 -1.64
H -2.10 -0.58 1.21
H -0.46 -0.93 1.71
H -1.43 -1.56 -0.68
H -0.83 -0.06 -1.02
C 1.76 -1.01 0.17
C 0.63 -1.52 -0.65
O 0.61 -2.34 -1.50
H 1.67 0.05 0.36
H 1.76 -1.54 1.13
H 2.68 -1.24 -0.35

Saddle point (Å), 32.6 kcal/mol above the start
C -0.81 1.12 0.98
C -0.62 1.55 -0.28
C -0.19 2.55 -1.07
C -0.96 -0.37 1.11
N -0.76 -0.93 -0.23
H -1.00 1.77 1.82
H 0.74 3.08 -0.88
H -0.71 2.77 -2.00
H -1.95 -0.63 1.49
H -0.23 -0.76 1.81
H -1.54 -1.48 -0.59
H -0.86 0.47 -0.85
C 1.71 -1.22 0.13
C 0.48 -1.54 -0.66
O 0.43 -2.25 -1.62
H 1.76 -0.17 0.42
H 1.73 -1.83 1.04
H 2.57 -1.48 -0.47

Product (Å), 10.2 kcal/mol from the start
C -0.64 1.07 0.72
C -0.54 1.60 -0.56
C -0.42 2.95 -0.69
C -0.78 -0.36 1.03
N -0.78 -1.24 -0.09
H -0.62 1.76 1.57
H -0.39 3.59 0.18
H -0.33 3.42 -1.67
H -1.69 -0.47 1.64
H 0.02 -0.59 1.76
H -1.66 -1.63 -0.39
H -0.57 0.93 -1.41
C 1.67 -1.51 -0.06
C 0.33 -1.89 -0.63
O 0.18 -2.69 -1.51
H 1.82 -0.43 -0.03
H 1.78 -1.89 0.96
H 2.44 -1.96 -0.68

Changing bonds at start, saddle and product (Å; atoms numbered as listed): N5-H12 1.03, 1.54, 2.55; C2-H12 2.20, 1.25, 1.08